Loss of water, calculated (gas phase, no zero-point energy; products apart; closed-shell steps only; from a machine-learned potential, ±0.6 kcal/mol)

reaction energy in kcal/mol
CC[C@H](C)C[C@@H](O)CN | CCC(C)/C=C\CN.O | 15.6
O[C@H]1CC[C@@H](Br)C1 | BrC1C=CCC1.O | 11.4
CC(C)(F)C(N)(Br)CCO | C=CC(N)(Br)C(C)(C)F.O | 9.6
CC/C(C)=C(\N)O | CCC(C)=C=N.O | 22.1
CB1C=CCC(O)O1 | CB1C=CC=CO1.O | 4.7
C[C@H]1[C@H](C)C1(O)Br | CC1=C(Br)C1C.O | 35.9
CC(=S)[C@H](O)[C@@H](F)Br | CC(=S)/C=C(/F)Br.O | 16.9
O[C@H]1CC[C@@H](Br)C1 | BrC1CC=CC1.O | 13.0
C=N[C@]1(O)C[C@H](O)NCO1 | C=NC1(O)CC=NCO1.O | 13.0
CNCCC(O)C(C)C | CNC/C=C/C(C)C.O | 12.8
C=CCC(N)N(O)CC | C=CC/C(N)=N\CC.O | -31.4
C=C(CCO)CO/C=C/CC(=O)O | C=CC(=C)CO/C=C/CC(=O)O.O | 9.1
CO[C@]1(C)CC[C@](C)(O)C1 | COC1(C)CC=C(C)C1.O | 14.3
C#CO/C=C(\C)N(C)O | C#CO/C=C(\C)N=C.O | -22.6
CC1[SiH2]CC=C1O | CC1=C=CC[SiH2]1.O | 62.0